Nc1ccc(-c2ccco2)cc1 with 5 partners: lowest computed barriers found (gas phase, electronic energies; relative to separate molecules)

| partner | products | barrier (kJ/mol) | reaction energy (kJ/mol) |
|---|---|---|---|
| silane | Nc1ccc(C2([SiH3])C=CCO2)cc1 | 161 ± 4 | -6 ± 4 |
| ozone | Nc1ccc(C2=C[C@@H]3OOO[C@@H]3O2)cc1 | 5 ± 6 | -202 ± 6 |
| phosphaethene | Nc1ccc([C@@]23C=C[C@@H](O2)PC3)cc1 | 42 ± 4 | -70 ± 4 |
| borane | BC1C=CO/C1=C1\C=CC(N)=CC1 | 102 ± 4 | +53 ± 4 |
| phosphine | Nc1ccc(C2=CC(P)CO2)cc1 | 185 ± 9 | -27 ± 4 |